Computed reactions, easiest found (gas phase, no zero-point energy; reactants and products apart; from a machine-learned potential, ±3 kJ/mol)

# CBC.NCc1ccc[nH]1
* CB(C)n1cccc1CN.[H][H], Ea = 87 kJ/mol   energy change -79 kJ/mol
* C[BH-](C)[N+]1=CC=CC1CN, Ea = 193 kJ/mol   energy change -49 kJ/mol  (addition)
* CBC[C@H]1C=C[C@H](CN)N1, Ea = 217 kJ/mol   energy change 28 kJ/mol  (addition)
* CBCC1(CN)C=CCN1, Ea = 219 kJ/mol   energy change 33 kJ/mol  (addition)

---

# C#CCc1ccc[nH]1.CBC
* C#CCC1=CC(B(C)C)CN1, Ea = 68 kJ/mol   energy change -40 kJ/mol  (addition)
* C#CCC1(CBC)C=CCN1, Ea = 224 kJ/mol   energy change 24 kJ/mol  (addition)

---

# CBC.CS(=O)(=O)c1ccc[nH]1
* C[BH-](C)[N+]1=CC=CC1=S(C)(=O)O, Ea = 117 kJ/mol   energy change 22 kJ/mol  (addition)
* CBC[C@H]1C=C[C@H](S(C)(=O)=O)N1, Ea = 230 kJ/mol   energy change 23 kJ/mol  (addition)

---

# CBC.c1c[nH]c(-c2cccs2)c1
* CB(C)C1C=CS/C1=C1/CC=CN1, Ea = 133 kJ/mol   energy change 23 kJ/mol  (addition)
* CB(C)[C@H]1C=C[C@H](c2cccs2)N1, Ea = 138 kJ/mol   energy change -3 kJ/mol  (addition)
* CB(C)C1C=CN/C1=C1\CC=CS1, Ea = 221 kJ/mol   energy change 21 kJ/mol  (addition)

---

# CBC.Clc1ccc[nH]1
* CB(C)[C@H]1C=CN[C@@H]1Cl, Ea = 73 kJ/mol   energy change -70 kJ/mol  (addition)
* C.CBn1cccc1Cl, Ea = 104 kJ/mol   energy change -114 kJ/mol
* CB(C)[C@H]1C=C[C@H](Cl)N1, Ea = 133 kJ/mol   energy change -52 kJ/mol  (addition)
* C[BH-](Cl)C1=[NH+]C=CC1C, Ea = 163 kJ/mol   energy change -136 kJ/mol

---

# CBC.CSc1ccc[nH]1
* CS[C@H]1C=C[C@H](B(C)C)N1, Ea = 141 kJ/mol   energy change -19 kJ/mol  (addition)

---

# CBC.c1cc[nH]c1
* CB(C)C1C=CNC1, Ea = 69 kJ/mol   energy change -31 kJ/mol  (addition)
* CB(C)n1cccc1.[H][H], Ea = 78 kJ/mol   energy change -96 kJ/mol
* CB(C)c1ccc[nH]1.[H][H], Ea = 86 kJ/mol   energy change -34 kJ/mol
* CB(C)c1cc[nH]c1.[H][H], Ea = 91 kJ/mol   energy change -22 kJ/mol
* CB(C)C1C=CCN1, Ea = 140 kJ/mol   energy change -10 kJ/mol  (addition)
* CB[C@H]1C=CN[C@H]1C, Ea = 162 kJ/mol   energy change 5 kJ/mol
* CB[C@H]1NC=C[C@H]1C, Ea = 169 kJ/mol   energy change 23 kJ/mol

---

# C=C(C)c1ccc[nH]1.CCO
* CCOC(C)(C)c1ccc[nH]1, Ea = 208 kJ/mol   energy change -69 kJ/mol  (addition)
* CCOC/C(C)=C1\CC=CN1, Ea = 241 kJ/mol   energy change 36 kJ/mol  (addition)
* C=C(C)[C@H]1NC=C[C@@H]1OCC, Ea = 259 kJ/mol   energy change 50 kJ/mol  (addition)